Calculated reactions, lowest barriers found (gas phase, no zero-point energy; reactants and products apart)

Reactions of COC(C=O)C=[N+]([O-])[O-]

| product | barrier (kJ/mol) | reaction energy (kJ/mol) |
|---|---|---|
| COC([O-])/C=C\[N+](=O)[O-] | 80 ± 3 | +56 ± 3 |

---

Reactions of CC[C@@H](N)[C@](C)(F)CC

| product | barrier (kJ/mol) | reaction energy (kJ/mol) |
|---|---|---|
| C/C=C(\C)C(N)CC.F | 225 ± 3 | +67 ± 3 |
| C=C(CC)C(N)CC.F | 231 ± 3 | +78 ± 3 |
| CC/C(C)=C(/N)CC.F | 253 ± 3 | +56 ± 3 |
| C/C=C(/C)C(N)CC.F | 269 ± 3 | +75 ± 3 |
| CCC(C)F.CCC=N | 453 ± 3 | +85 ± 3 |
| CC.CCC(C)(F)C=N | 458 ± 3 | +78 ± 3 |

---

Reactions of CCC(C)(N)N/C=C(/C)F

| product | barrier (kJ/mol) | reaction energy (kJ/mol) |
|---|---|---|
| CCC(C)([NH3+])[N-]/C=C(/C)F | 221 ± 3 | +204 ± 3 |
| C/C(F)=C/N.CCC(C)=N | 236 ± 3 | +57 ± 3 |
| C/C(F)=C/N.C=C(N)CC | 259 ± 3 | +75 ± 3 |
| C.CCC(=N)N/C=C(/C)F | 365 ± 3 | +20 ± 3 |
| C/C(F)=C/N=C(/C)N.CC | 383 ± 3 | +37 ± 3 |
| C/C(F)=C/N=C(\C)N.CC | 399 ± 3 | +36 ± 3 |
| C=C(C)N.CC(C)(F)C=N | 434 ± 9 | +53 ± 3 |

---

Reactions of CPC(C)(C)C.O=C(Cl)CC12N=S1O2

| product | barrier (kJ/mol) | reaction energy (kJ/mol) |
|---|---|---|
| CC(C)(C)[PH]1(C)C(CC(=O)Cl)=NS1=O | 167 ± 4 | +6 ± 4 |
| CC(C)(C)PCC(O)(Cl)CC12N=S1O2 | 324 ± 4 | -48 ± 4 |
| CC(C)(C)PC/C(CC(=O)Cl)=N\SO | 364 ± 4 | -115 ± 4 |